Calculated reactions (electronic energies, gas phase; reactants and products apart; ±2 kJ/mol)

C/N=C/[N:3]=[CH:2]/C.CC(C)(S)[OH:1] → C/N=C/[NH:3][CH:2](C)[O:1]C(C)(C)S (addition): broken O1–H4; formed O1–C2, H4–N3; Ea = 152 kJ/mol   reaction energy -75 kJ/mol

CCC1=N[C@H:1]2C[C@@H:4]1[O:3][CH2:2]2 → CCC1=[CH:4]C[CH:1]=N1.[CH2:2]=[O:3] (retro-[4+2] cycloaddition): broken C1–C2, O3–C4; Ea = 159 kJ/mol   reaction energy 77 kJ/mol

C[CH2:1][C:2]1=N[C@@H]2CO[C@H:3]1C2 → C[CH:1]=[C:2]=NC1CO[CH2:3]C1 (rearrangement): broken C1–H4, C2–C3; formed C3–H4; Ea = 419 kJ/mol   reaction energy 93 kJ/mol

C[SiH2][C:2](C=O)([O:1]C)[OH:3] → C[OH:1].C[SiH2][C:2](C=O)=[O:3] (loss of methanol): broken O1–C2, O3–H4; formed O1–H4; Ea = 198 kJ/mol   reaction energy 65 kJ/mol

C[SiH2][C:3](O)(C=[O:4])[O:2][CH3:1] → C[SiH2]/[C:3](O)=C/[OH:4].[CH2:1]=[O:2] (loss of formaldehyde): broken C1–H5, O2–C3; formed O4–H5; Ea = 225 kJ/mol   reaction energy 68 kJ/mol

COC(O)([CH:1]=[O:2])[SiH2:3]C → CO[C@]1(O)[C@H:1]([OH:2])[Si@H:3]1C (rearrangement): broken Si3–H4; formed C1–Si3, O2–H4; Ea = 250 kJ/mol   reaction energy 104 kJ/mol

CO[C:1]([SiH2]C)([OH:2])[CH:3]=O → CO[C:1]([SiH2]C)=[O:2].[H:4][H:5].[O+]#[C-:3] (fragmentation): broken C1–C3, O2–H4, C3–H5; formed H4–H5; Ea = 257 kJ/mol   reaction energy 34 kJ/mol

C[O:1][C:2](O)(C=O)[SiH2:3]C → C/[SiH:3]=[C:2](\O)C=O.C[OH:1] (loss of methanol): broken O1–C2, Si3–H4; formed O1–H4; Ea = 270 kJ/mol   reaction energy 114 kJ/mol

C1N[C@H:1]2[C@@H]1[S:3][S:2]2 → C1N[CH:1]2C1[S:3]2=[S:2] ([1,2] shift of a group): broken C1–S2; formed C1–S3; Ea = 105 kJ/mol   reaction energy 47 kJ/mol